Lowest calculated barriers found (gas phase, no zero-point energy; reactants and products apart; closed-shell steps only; machine-learned potential)

{"reactant": "C=CC(=C=C(C)O)OO", "reactions_kcal_mol": [{"product": "C=CC(/C=C(\\C)O)=[O+]/[O-]", "barrier": 21.1, "reaction_energy": -0.1, "error": 0.4, "type": "[1,4] hydrogen shift"}, {"product": "C=CC#CC(C)=O.OO", "barrier": 41.2, "reaction_energy": 9.2, "error": 0.4}]}
{"reactant": "CS[C@H](F)[C@@H]1CN1N", "reactions_kcal_mol": [{"product": "CS[C@H](F)[C@H](C)N=N", "barrier": 49.9, "reaction_energy": -15.8, "error": 2.1}, {"product": "CS/C(F)=C\\CNN", "barrier": 56.0, "reaction_energy": -6.9, "error": 0.6}, {"product": "CSC(F)[C-]1CN1[NH3+]", "barrier": 63.1, "reaction_energy": 61.1, "error": 0.6, "type": "[1,3] hydrogen shift"}, {"product": "CS[C@H](F)[C@@H]1[CH-]N1[NH3+]", "barrier": 65.7, "reaction_energy": 64.5, "error": 0.6, "type": "[1,3] hydrogen shift"}, {"product": "CSCN(N)/C=C/F", "barrier": 81.0, "reaction_energy": -2.4, "error": 0.7}, {"product": "CF.NN1CC1C=S", "barrier": 84.2, "reaction_energy": 23.9, "error": 0.6, "type": "loss of fluoromethane"}]}
{"reactant": "NC(Cl)C(=O)O.O=CC1=C(Br)C1", "reactions_kcal_mol": [{"product": "N[C@H](Cl)C(=O)O[C@H](O)C1=C(Br)C1", "barrier": 15.9, "reaction_energy": -8.2, "error": 0.8, "type": "addition"}, {"product": "N/C(Cl)=C(\\O)OC(O)C1=C(Br)C1", "barrier": 42.7, "reaction_energy": 15.1, "error": 0.8, "type": "addition"}]}
{"reactant": "C#COCC(C)(N)F", "reactions_kcal_mol": [{"product": "C#COCC(=C)N.F", "barrier": 44.9, "reaction_energy": 18.7, "error": 0.6, "type": "loss of hydrogen fluoride"}, {"product": "C#COCC(C)=N.F", "barrier": 45.5, "reaction_energy": 16.2, "error": 0.6, "type": "loss of hydrogen fluoride"}, {"product": "C#CO/C=C(\\C)N.F", "barrier": 48.6, "reaction_energy": 21.0, "error": 0.6, "type": "loss of hydrogen fluoride"}, {"product": "CC1(F)CO[C]CN1", "barrier": 65.6, "reaction_energy": 10.4, "error": 2.1}, {"product": "NC1(F)CC[C]OC1", "barrier": 67.1, "reaction_energy": 5.7, "error": 0.6}, {"product": "C=C1NC(C)(F)CO1", "barrier": 77.0, "reaction_energy": -42.2, "error": 0.6}, {"product": "C=C1CC(N)(F)CO1", "barrier": 83.5, "reaction_energy": -40.9, "error": 0.6}]}
{"reactant": "NOC1CCN(N)C(=O)C1", "reactions_kcal_mol": [{"product": "NNCCC1CC(=O)NO1", "barrier": 51.3, "reaction_energy": 13.6, "error": 0.7}, {"product": "NOC1C[CH-]N([NH3+])C(=O)C1", "barrier": 73.7, "reaction_energy": 73.0, "error": 0.7, "type": "[1,3] hydrogen shift"}, {"product": "C=CC(C/C(O)=N/N)ON", "barrier": 80.3, "reaction_energy": 26.5, "error": 0.7}, {"product": "N/N=C/CC(CC=O)ON", "barrier": 83.4, "reaction_energy": 29.2, "error": 0.7}]}
{"reactant": "C[C@H]1[C@H](F)C(=O)[C@](C)(F)[C@@H]1C", "reactions_kcal_mol": [{"product": "C=C1C(=O)[C@@H](F)[C@H](C)[C@H]1C.F", "barrier": 57.6, "reaction_energy": 11.6, "error": 0.8, "type": "loss of hydrogen fluoride"}]}